S=C=NCC1CC1 with 9 partners: lowest calculated barriers found (gas phase, no zero-point energy; relative to the pair in contact; products in contact; ±0.6 kcal/mol)

| partner | products | barrier (kcal/mol) | reaction energy (kcal/mol) |
|---|---|---|---|
| borohydride | B.[S-]/C=N/CC1CC1 | 13.1 | 9.5 |
| hydroxide | O.S=[C-]/N=C\C1CC1 | 2.2 | -2.1 |
| methoxide | CO/C([S-])=N\CC1CC1 | 5.5 | -30.1 |
| acetaldehyde enolate | C=CO/C([S-])=N\CC1CC1 | 10.5 | -7.2 |
| chloride | ClCC1CC1.N#C[S-] | 27.9 | 1.9 |
| methanethiolate | CS/C([S-])=N\CC1CC1 | 4.8 | -10.8 |
| cyanomethanide | N#CC/C([S-])=N\CC1CC1 | 4.0 | -26.9 |
| bromide | BrCC1CC1.N#C[S-] | 29.5 | 7.7 |
| fluoride | F/C([S-])=N\CC1CC1 | 8.4 | -4.8 |